Reactions found by calculation (gas phase, no zero-point energy; reactants and products apart; machine-learned potential, ±0.6 kcal/mol)

reactant: NC[C:3](CF)=[NH:2].SC[SH:1]
product: NC[C:3](CF)([S:1]CS)[NH2:2]
bonds: broken S1-H4; formed S1-C3, H4-N2
reaction energy: -18 kcal/mol
barrier: 27 kcal/mol

reactant: NC[C:4](CF)=[NH:3].S[CH2:1][SH:2]
product: NC[C:4](CF)([SH+:2][CH-:1]S)[NH2:3]
bonds: broken C1-H5; formed S2-C4, H5-N3
reaction energy: 30 kcal/mol
barrier: 38 kcal/mol

reactant: C/C(=N/[CH:2](C)[CH:3]=[S:4])[NH2:1]
product: CC(/N=[C:2](/C)[CH2:3][SH:4])=[NH:1]
bonds: broken N1-H5, C2-H6; formed C3-H6, S4-H5
reaction energy: 1 kcal/mol
barrier: 33 kcal/mol

reactant: CC(/[N:2]=C(\N)[CH3:1])[CH:3]=[S:4]
product: C[C@H]1[N:2](C(N)=[CH2:1])[C@@H:3]1[SH:4]
bonds: broken C1-H5; formed N2-C3, S4-H5
reaction energy: 25 kcal/mol
barrier: 37 kcal/mol

reactant: C/C(=N/[CH:2](C)[CH:3]=S)[NH2:1]
product: CC(/N=[CH:2]\C)=[NH:1].S=[CH2:3]
bonds: broken N1-H4, C2-C3; formed C3-H4
reaction energy: 32 kcal/mol
barrier: 63 kcal/mol

reactant: C/C(N)=N/[CH:1](C)C=[S:2]
product: C/C(N)=N/[C:1](C)=C/[SH:2]
bonds: broken C1-H3; formed S2-H3
reaction energy: -2 kcal/mol
barrier: 64 kcal/mol

reactant: CC(C=S)/[N:2]=C(\N)[CH3:1]
product: CC(C=S)[NH:2]C(N)=[CH2:1]
bonds: broken C1-H3; formed N2-H3
reaction energy: 11 kcal/mol
barrier: 66 kcal/mol

reactant: C/C(=N/[CH:2](C=S)[CH3:3])[NH2:1]
product: CC(/N=[CH:2]\C=S)=[NH:1].[CH4:3]
bonds: broken N1-H4, C2-C3; formed C3-H4
reaction energy: 25 kcal/mol
barrier: 69 kcal/mol